Easiest reactions found, calculated (gas phase, electronic energies; products apart; closed-shell steps only; ±0.5 kcal/mol)

reactant: CC1=NCCC1P
product: CC1=CCC=N1.P
reaction energy: 22.2 kcal/mol
barrier: 59.4 kcal/mol

reactant: CC1=NCCC1P
product: C[C@@]12NCC[C@@H]1P2
reaction energy: 6.9 kcal/mol
barrier: 64.5 kcal/mol

reactant: CC1=NCCC1P
product: C=C1NCCC1P
reaction energy: 8.1 kcal/mol
barrier: 71.9 kcal/mol

reactant: CC1=NCCC1P
product: C/C=N/CCC=P
reaction energy: 21.6 kcal/mol
barrier: 84.8 kcal/mol